Calculated reactions, lowest barriers found (gas phase, electronic energies; products apart)

CC[C@](C)(OC)[C@@](C)(N)N=O
* C/C(N)=N\O.C/C=C(\C)OC, barrier 171 ± 3 kJ/mol; reaction energy -4 ± 3 kJ/mol
* CCC(C)(OC)C(C)=N.N=O, barrier 204 ± 9 kJ/mol; reaction energy 94 ± 9 kJ/mol
* C/C=C(\C)C(C)(N)N=O.CO, barrier 277 ± 3 kJ/mol; reaction energy 64 ± 3 kJ/mol